Calculated relative energies of isomers, kcal/mol (gas phase, electronic energies; best shapes found; ±0.6 kcal/mol)

CCC(=O)/C(CC)=N/N  0.0
C/C=C(O)/C(CC)=N/N  7.0
CCC1=C(O)C(C)N1N  35.9